Easiest reactions found, calculated (gas phase, electronic energies; reactants and products apart; closed-shell steps only)

product, barrier, reaction energy (kcal/mol)

C=P.COC(=O)OCF
COC1(OCF)CPO1	38 ± 1	-10 ± 1  ([2+2] cycloaddition)
COC(=O)CPOCF	41 ± 1	-33 ± 1
C=POC(OC)OCF	50 ± 1	-7 ± 1  (addition)
COC(=O)CP.O=CF	55 ± 1	-20 ± 1
C=POC.O=COCF	56 ± 1	-4 ± 1
C=PC(O)(OC)OCF	59 ± 1	+8 ± 1  (addition)
C=POCF.COC=O	59 ± 1	-8 ± 1
CCPOC(=O)OCF	63 ± 1	-42 ± 1
C=[PH](C)OC(=O)OCF	67 ± 1	-23 ± 1

* * *

CN(S)C(=O)Br.COC1(C)NO1
CO[C@@]1(C)ON1[C@](O)(Br)N(C)S	46 ± 1	+5 ± 1  (addition)

* * *

C=C=C(C)C(=O)C(C)(O)O
C=C=C(C)C(=O)C(C)=O.O	46 ± 1	+11 ± 1  (loss of water)
C=C=C(C)[C@@]1(O)O[C@@]1(C)O	49 ± 1	+21 ± 1
C=CC(C)=C=O.CC(=O)O	55 ± 2	-9 ± 1  (loss of acetic acid)
C=CC1(C)CC(O)(O)C1=O	56 ± 2	-1 ± 1
C=C=C(C)C(=O)C(=C)O.O	77 ± 1	+20 ± 1  (loss of water)
C.C=C=C(C)C(=O)C(=O)O	92 ± 1	+4 ± 1  (loss of methane)